Calculated start, saddle point and product (electronic energies, gas phase; machine-learned potential, ±0.7 kcal/mol)

CC/C(C)=C(\C)C(C)(N)F → CC/C(C)=C(\C)C(C)=N.F (loss of hydrogen fluoride)

Reactant (Å):
C 0.54 0.59 2.88
C -0.37 -0.37 2.11
C 0.09 -0.55 0.68
C 0.95 -1.77 0.51
C -0.23 0.33 -0.29
C -1.11 1.53 -0.03
C 0.20 0.14 -1.74
C -0.52 -1.00 -2.42
N 0.00 1.33 -2.50
F 1.59 -0.18 -1.76
H 0.24 0.65 3.93
H 1.57 0.26 2.85
H 0.49 1.59 2.45
H -1.40 -0.02 2.16
H -0.35 -1.35 2.60
H 1.39 -1.88 -0.47
H 1.76 -1.74 1.24
H 0.36 -2.67 0.74
H -1.93 1.57 -0.75
H -0.55 2.46 -0.15
H -1.52 1.52 0.97
H -0.19 -1.09 -3.45
H -0.32 -1.94 -1.90
H -1.59 -0.82 -2.40
H 0.31 1.18 -3.45
H 0.54 2.10 -2.11

Transition state (Å), 36.0 kcal/mol above it:
C 0.82 0.63 2.80
C -0.27 -0.24 2.16
C -0.02 -0.46 0.69
C 0.96 -1.56 0.38
C -0.56 0.34 -0.25
C -1.41 1.56 0.03
C -0.25 0.12 -1.67
C -0.67 -1.14 -2.34
N 0.14 1.12 -2.40
F 1.86 -0.55 -2.41
H 0.65 0.73 3.87
H 1.80 0.19 2.65
H 0.83 1.62 2.35
H -1.25 0.21 2.34
H -0.28 -1.22 2.65
H 1.42 -1.45 -0.60
H 1.75 -1.53 1.13
H 0.47 -2.53 0.48
H -2.14 1.72 -0.75
H -0.80 2.47 0.10
H -1.94 1.47 0.98
H -0.24 -1.22 -3.33
H -0.37 -2.00 -1.75
H -1.76 -1.11 -2.38
H 0.78 0.77 -3.13
H 0.44 1.95 -1.92

Product (Å), at -2.7 kcal/mol:
C 0.45 0.74 3.02
C -0.43 -0.27 2.28
C 0.00 -0.46 0.85
C 1.02 -1.54 0.65
C -0.46 0.29 -0.16
C -1.47 1.40 -0.04
C 0.01 0.07 -1.56
C -0.70 -0.97 -2.37
N 0.95 0.74 -2.10
F 1.63 0.26 -4.57
H 0.14 0.83 4.06
H 1.49 0.44 3.00
H 0.38 1.73 2.55
H -1.48 0.05 2.33
H -0.38 -1.23 2.79
H 1.41 -1.59 -0.37
H 1.87 -1.39 1.31
H 0.60 -2.51 0.90
H -2.31 1.24 -0.72
H -1.02 2.35 -0.33
H -1.85 1.51 0.97
H -0.33 -1.00 -3.39
H -0.57 -1.95 -1.90
H -1.77 -0.77 -2.37
H 1.43 0.49 -3.66
H 1.35 1.41 -1.44

Changing bonds at start, saddle and product (Å; atoms numbered as listed): C7–F10 1.42, 2.34, 3.42; N9–H25 1.01, 1.03, 1.66; F10–H25 2.52, 1.85, 0.95